Loss of ethylene, calculated (gas phase, electronic energies; products apart, ions in contact; closed-shell steps only; machine-learned potential)

(reaction energy; kJ/mol)
- C=C(C#N)CC[O-] → C=C.C=C([O-])C#N: -36 ± 2
- C=C(CC[O-])c1ccccc1 → C=C.C=C([O-])c1ccccc1: -23 ± 2
- C=C(CC[O-])c1ccc(F)cc1 → C=C.C=C([O-])c1ccc(F)cc1: -21 ± 4
- C=C(CC[O-])C(F)(F)F → C=C.C=C([O-])C(F)(F)F: -34 ± 3
- C=C(CC[O-])c1ccc(N)cc1 → C=C.C=C([O-])c1ccc(N)cc1: -20 ± 4
- C=C(CC[O-])c1ccc(Cl)cc1 → C=C.C=C([O-])c1ccc(Cl)cc1: -14 ± 4
- C=C(CC[O-])N(C)C → C=C.C=C([O-])N(C)C: -28 ± 2
- CCOC1=CC1O → C=C.O=C1CC1O: 24 ± 1
- C=C(C)C(S)(S)CC → C=C.CC(C)=C(S)S: 94 ± 2
- CCC1CC=C1NC → C=C.CNC1=CCC1: 116 ± 2
- CCC[C@]1(C#[S+])[BH2-][C@H]1C → BC(=C=S)CCC.C=C: 68 ± 3
- C=C(CC#N)NCC → C=C.CC(=N)CC#N: 79 ± 2
- CCC(Cl)C(N)=O → C=C.N/C(O)=C\Cl: 218 ± 2
- CCC(Cl)c1ccncc1 → C=C.Cl/C=C1\C=CN=CC1: 242 ± 3
- CCN(C)C(=O)O → C=C.CNC(=O)O: 89 ± 2
- CCC(Cl)S(C)(=O)=O → C=C.CS(=O)(O)=CCl: 321 ± 2
- C=C[C@H]1P[C@]1(C)C(C)(C)F → C=C.CC(C)(F)C1(C)C=P1: 152 ± 3
- FCCCCCl → C=C.FCCCl: 117 ± 2
- CCC(Cl)C(C)(C)C → C=C.CC(C)(C)CCl: 110 ± 2